Computed barriers and reaction energies (electronic energies, gas phase; products in contact; ±0.6 kcal/mol)

reactant: OB(O)[CH:2](Cl)CCC[O-:1]
product: O[B-](O)=[C:2](Cl)CCC[OH:1]
bonds: broken C2–H3; formed O1–H3
reaction energy: -6.9 kcal/mol
barrier: 1.6 kcal/mol

reactant: OB(O)[CH:3]([CH2:2]CC[O-:1])[Cl:4]
product: OB(O)/[CH:3]=[CH:2]/CC[OH:1].[Cl-:4]
bonds: broken C2–H5, C3–Cl4; formed O1–H5
reaction energy: -50.0 kcal/mol
barrier: 10.8 kcal/mol

reactant: OB(O)C(Cl)C[CH2:2]C[O-:1]
product: OB(O)C(Cl)C[CH-:2]C[OH:1]
bonds: broken C2–H3; formed O1–H3
reaction energy: 22.4 kcal/mol
barrier: 39.0 kcal/mol

reactant: [O-][CH2:1][CH2:2][CH2:3][CH:4](Cl)B(O)O
product: O=[CH2:1].O[B-](O)=[CH:4]Cl.[CH2:2]=[CH2:3]
bonds: broken C1–C2, C3–C4
reaction energy: 33.7 kcal/mol
barrier: 50.5 kcal/mol

reactant: CO[CH:2](Cl)CCC[O-:1]
product: CO[C-:2](Cl)CCC[OH:1]
bonds: broken C2–H3; formed O1–H3
reaction energy: 10.0 kcal/mol
barrier: 11.8 kcal/mol

reactant: CO[CH:2](CC[CH2:1][O-])[Cl:3]
product: CO[CH2:2]CC[CH:1]=O.[Cl-:3]
bonds: broken C1–H4, C2–Cl3; formed C2–H4
reaction energy: -35.8 kcal/mol
barrier: 20.2 kcal/mol

reactant: CO[CH:3]([CH2:2]CC[O-:1])[Cl:4]
product: CO/[CH:3]=[CH:2]/CC[OH:1].[Cl-:4]
bonds: broken C2–H5, C3–Cl4; formed O1–H5
reaction energy: -34.6 kcal/mol
barrier: 22.3 kcal/mol

reactant: C[O:3][CH:2](Cl)CCC[O-:1]
product: C[O-:3].Cl[CH:2]1CCC[O:1]1
bonds: broken C2–O3; formed O1–C2
reaction energy: 8.2 kcal/mol
barrier: 41.1 kcal/mol

reactant: COC(Cl)C[CH2:2]C[O-:1]
product: COC(Cl)C[CH-:2]C[OH:1]
bonds: broken C2–H3; formed O1–H3
reaction energy: 25.4 kcal/mol
barrier: 41.9 kcal/mol

reactant: NC[CH:2](CCC[O-:1])[Cl:3]
product: NC[CH:2]1CCC[O:1]1.[Cl-:3]
bonds: broken C2–Cl3; formed O1–C2
reaction energy: -36.4 kcal/mol
barrier: 10.4 kcal/mol

reactant: N[CH2:4][CH:2](CCC[O-:1])[Cl:3]
product: N/[CH:4]=[CH:2]/CCC[OH:1].[Cl-:3]
bonds: broken C2–Cl3, C4–H5; formed O1–H5
reaction energy: -36.8 kcal/mol
barrier: 12.2 kcal/mol

reactant: NC[CH:2](Cl)CCC[O-:1]
product: NC[C-:2](Cl)CCC[OH:1]
bonds: broken C2–H3; formed O1–H3
reaction energy: 9.9 kcal/mol
barrier: 15.5 kcal/mol

reactant: NC[CH:3]([CH2:2]CC[O-:1])[Cl:4]
product: NC/[CH:3]=[CH:2]/CC[OH:1].[Cl-:4]
bonds: broken C2–H5, C3–Cl4; formed O1–H5
reaction energy: -31.1 kcal/mol
barrier: 20.7 kcal/mol

reactant: NCC(Cl)C[CH2:2]C[O-:1]
product: NCC(Cl)C[CH-:2]C[OH:1]
bonds: broken C2–H3; formed O1–H3
reaction energy: 28.8 kcal/mol
barrier: 46.9 kcal/mol

reactant: CC(=O)C[CH:2](CCC[O-:1])[Cl:3]
product: CC(=O)C[CH:2]1CCC[O:1]1.[Cl-:3]
bonds: broken C2–Cl3; formed O1–C2
reaction energy: -36.6 kcal/mol
barrier: 11.3 kcal/mol

reactant: CC(=O)C[CH:3]([CH2:2]CC[O-:1])[Cl:4]
product: CC(=O)C/[CH:3]=[CH:2]\CC[OH:1].[Cl-:4]
bonds: broken C2–H5, C3–Cl4; formed O1–H5
reaction energy: -28.6 kcal/mol
barrier: 21.9 kcal/mol

reactant: CC(=O)CC(Cl)C[CH2:2]C[O-:1]
product: CC(=O)CC(Cl)C[CH-:2]C[OH:1]
bonds: broken C2–H3; formed O1–H3
reaction energy: 26.8 kcal/mol
barrier: 44.9 kcal/mol

reactant: C[C:3](=O)CC(Cl)C[CH2:2]C[O-:1]
product: C[C@:3]1([O-])C[C@@H](Cl)C[C@@H:2]1C[OH:1]
bonds: broken C2–H4; formed O1–H4, C2–C3
reaction energy: -9.7 kcal/mol
barrier: 50.3 kcal/mol

reactant: CP(C)[CH:3]([CH2:2]CC[O-:1])[Cl:4]
product: CP(C)/[CH:3]=[CH:2]/CC[OH:1].[Cl-:4]
bonds: broken C2–H5, C3–Cl4; formed O1–H5
reaction energy: -44.6 kcal/mol
barrier: 19.4 kcal/mol

reactant: C[P:3](C)[CH:2](Cl)CCC[O-:1]
product: C[P:3](C)[O:1]CCC[CH-:2]Cl
bonds: broken C2–P3; formed O1–P3
reaction energy: 13.5 kcal/mol
barrier: 22.9 kcal/mol

reactant: CP(C)C(Cl)C[CH2:2]C[O-:1]
product: CP(C)C(Cl)C[CH-:2]C[OH:1]
bonds: broken C2–H3; formed O1–H3
reaction energy: 23.7 kcal/mol
barrier: 42.0 kcal/mol

reactant: CP(C)[CH:3](Cl)[CH2:2]CC[O-:1]
product: C1C[CH2:2][O:1]1.CP(C)[CH-:3]Cl
bonds: broken C2–C3; formed O1–C2
reaction energy: 42.3 kcal/mol
barrier: 57.3 kcal/mol

reactant: C[P:4]([CH:2](CCC[O-:1])[Cl:3])[CH3:5]
product: C/[P:4]=[CH:2]/CCC[O:1][CH3:5].[Cl-:3]
bonds: broken C2–Cl3, P4–C5; formed O1–C5
reaction energy: -13.6 kcal/mol
barrier: 70.0 kcal/mol